Calculated barriers (gas phase, electronic energies; closed-shell steps only)

NC(O)(CS)C(=O)O

| product | barrier (kJ/mol) |
|---|---|
| N.O=C(O)C(=O)CS | 167 ± 2 |
| NC1(O)CSC1(O)O | 219 ± 2 |
| N=C(CS)C(=O)O.O | 244 ± 2 |
| C=S.NC(O)C(=O)O | 425 ± 2 |

* * *

COP(OC)OCC1CCC1

| product | barrier (kJ/mol) |
|---|---|
| C=C1CCC1.COP(O)OC | 283 ± 3 |
| C=C.C=CCOP(OC)OC | 288 ± 9 |
| COP(OC)OC1CCCC1 | 299 ± 3 |
| C=O.COPOCC1CCC1 | 300 ± 3 |
| C=CC(C)COP(OC)OC | 329 ± 9 |
| C=CCCCOP(OC)OC | 332 ± 9 |
| C=C(CC)COP(OC)OC | 334 ± 9 |

* * *

NC(O)COC(F)(F)F

| product | barrier (kJ/mol) |
|---|---|
| N.O=CCOC(F)(F)F | 175 ± 3 |
| NC(CO)OC(F)(F)F | 240 ± 3 |
| N=CCOC(F)(F)F.O | 248 ± 3 |
| N/C=C/OC(F)(F)F.O | 277 ± 3 |
| NC(=O)COC(F)(F)F.[H][H] | 338 ± 3 |

* * *

C=C(NS)/C(O)=C/Cl

| product | barrier (kJ/mol) |
|---|---|
| C=C(N[S-])C(=[OH+])CCl | 167 ± 9 |
| OC1=C(NS)CC1Cl | 170 ± 2 |
| CC(=[NH+]/S)/C([O-])=C/Cl | 190 ± 2 |
| CC(=[NH+]/[S-])/C(O)=C/Cl | 204 ± 2 |
| CC(=N/S)/C(O)=C/Cl | 255 ± 2 |
| C=CNS.O=C=CCl | 488 ± 2 |

* * *

COP(OC)OCSC

| product | barrier (kJ/mol) |
|---|---|
| C=O.COP(OC)SC | 202 ± 3 |
| COPOC.CSC=O | 275 ± 3 |
| C=S.COP(OC)OC | 346 ± 3 |
| C=O.COPOCSC | 349 ± 3 |

* * *

COC(=O)CC(N)(O)B(O)O

| product | barrier (kJ/mol) |
|---|---|
| COC(=O)CC(=O)B(O)O.N | 158 ± 3 |
| COC(=O)/C=C(\O)B(O)O.N | 204 ± 3 |
| CO[C@@]1(O)C[C@](N)(O)B(O)O1 | 219 ± 3 |
| COC(=O)CC(N)=O.OBO | 390 ± 3 |

* * *

C=C=C(CO)C(=C)C

| product | barrier (kJ/mol) |
|---|---|
| C=C1CC(C)=C1CO | 151 ± 1 |
| C=C(C)C#CC.C=O | 179 ± 2 |
| C=C=C1COC1(C)C | 293 ± 1 |
| C=C(C)C1=C(C)OC1 | 315 ± 2 |

* * *

CC(Br)C1(C)CC1

| product | barrier (kJ/mol) |
|---|---|
| Br.C=CC1(C)CC1 | 193 ± 2 |
| CC1(CCBr)CC1 | 276 ± 2 |
| C=C[C@@H](C)[C@@H](C)Br | 291 ± 2 |
| C=C(CC)C(C)Br | 323 ± 9 |
| CC/C(C)=C(/C)Br | 427 ± 2 |